Partners for CS(=O)(=O)/C=C/CCl: lowest calculated barriers found (gas phase, electronic energies; relative to separate molecules; machine-learned potential, ±0.7 kcal/mol)

barrier and reaction energy in kcal/mol
formonitrile oxide → CS(=O)(=O)[C@H]1C=NO[C@@H]1CCl   8.9   -47.1
dimethylborane → CB(C)OS(C)(=O)=CCCCl   10.8   -20.8
hydrogen chloride → CS(=O)(O)=CC(Cl)CCl   22.2   21.9
vinyl alcohol → CS(=O)(=O)CC(CCl)CC=O   23.1   -36.5
methanethiol → CSC(C=S(C)(=O)O)CCl   26.0   17.2
hydrazine → CS(=O)(=O)CC(CCl)NN   31.7   -25.7
hydrogen fluoride → CS(=O)(O)=CC(F)CCl   33.2   27.1
hydrogen bromide → CS(=O)(=O)CC(Br)CCl   35.5   -21.9
acetic acid → CC(=O)OC(C=S(C)(=O)O)CCl   40.0   26.4
ethanol → CCOC(CCCl)S(C)(=O)=O   54.4   -19.0